Computed barriers for different R in [R]CC(O)(O)c1ccc(C)cc1 (loss of water) (electronic energies, gas phase; products apart; lowest routes found; ±2 kJ/mol)

R = ethynyl: C#CCC(O)(O)c1ccc(C)cc1 → C#CCC(=O)c1ccc(C)cc1.O

R,barrier / kJ/mol,reaction energy / kJ/mol
formyl,207,33
ethynyl,193,32
amino,197,42
bromo,202,35
H,191,21